Computed activation energies (electronic energies, gas phase; relative to separate molecules; closed-shell steps only; from a machine-learned potential, ±3 kJ/mol)

reactant: OC(O)C1NN1.OC1=C2CC12O
product: N=C1CC(O)=C1O.N=CC(O)O
barrier: 12 kJ/mol

reactant: COC(=C=C=NN)CN
product: C=O.NCC#C/C=N/N
barrier: 204 kJ/mol

reactant: COC(=C=C=NN)CN
product: C=O.NCC#C/C=N\N
barrier: 207 kJ/mol

reactant: COC(=C=C=NN)CN
product: C=N.COC#C/C=N\N
barrier: 248 kJ/mol

reactant: COC(=C=C=NN)CN
product: CC(=C=NN)C(=O)CN
barrier: 254 kJ/mol

reactant: COC(=C=C=NN)CN
product: CO/C(C#CNN)=C\N
barrier: 293 kJ/mol

reactant: COC(=C=C=NN)CN
product: C=N.COC=C=C=NN
barrier: 444 kJ/mol

reactant: CCC1CCC/C(=C(/C)N)O1
product: C[C@@H](N)[C@@]12CCC[C@@H](O1)[C@@H]2C
barrier: 420 kJ/mol

reactant: CCC1CCC/C(=C(/C)N)O1
product: C/C=C/O/C(CCC)=C(\C)N
barrier: 488 kJ/mol

reactant: CC1(C=O)CSC(N)=N1
product: C[C@@]12CSC(=N)N1[C@@H]2O
barrier: 208 kJ/mol

reactant: CC1(C=O)CSC(N)=N1
product: CC1(C=O)CSC(=N)N1
barrier: 221 kJ/mol

reactant: CC1(C=O)CSC(N)=N1
product: CC(C=O)(CS)N=C=N
barrier: 266 kJ/mol

reactant: CC1(C=O)CSC(N)=N1
product: CC/C(C=O)=N\C(N)=S
barrier: 324 kJ/mol

reactant: CN(C)CC(N)C#N
product: CN(C)C.N#CC=N
barrier: 417 kJ/mol

reactant: N#CC(N)(CF)Cc1ccco1
product: N.N#C/C(=C/c1ccco1)CF
barrier: 286 kJ/mol

reactant: N#CC(N)(CF)Cc1ccco1
product: N#CC(N)(C=C=C/C=C\O)CF
barrier: 371 kJ/mol